[R]CN=C=O with ammonia (addition): computed barriers against R (gas phase, electronic energies; relative to separate molecules; lowest routes found; machine-learned potential, ±0.6 kcal/mol)

R = cyano: N.N#CCN=C=O → N#CC/N=C(\N)O

R,barrier / kcal/mol,reaction energy / kcal/mol
cyano,34,-12
trifluoromethoxy,36,-11
trifluoromethyl,36,-10
2-thienyl,38,-9
tert-butyl,40,-6
carboxymethyl,40,-7
2-hydroxyethyl,41,-7
2-oxopropyl,41,-6
cyclobutyl,41,-7